Computed reactions, easiest found (gas phase, no zero-point energy; products apart; closed-shell steps only; ±0.03 eV)

From C=C/C(F)=C(\CC)C(N)N

| product | reaction energy (eV) | barrier (eV) |
|---|---|---|
| C=C/C(F)=C(/C=N)CC.N | 0.31 | 2.53 |
| C=C=C=C(CC)C(N)N.F | 1.43 | 3.43 |